Loss of hydrogen sulfide, calculated barrier and reaction energy (electronic energies, gas phase; products apart; closed-shell steps only; from a machine-learned potential)

(barrier, reaction energy; kcal/mol)
CC(=N)[C@](C)(N)[C@@](C)(O)S → CC(=N)C(C)(N)C(C)=O.S: 47 ± 1, +7 ± 1
CN[C@]1(F)CC[C@](O)(S)C1 → CNC1(F)CCC(=O)C1.S: 48 ± 1, +7 ± 1
CC1=C(Cl)C(S)(C#CF)C1 → CC1=C(Cl)C(C#CF)=C1.S: 67 ± 2, +52 ± 1
C/C(C(=C=CS)CO)=C(/N)S → CC(=C=N)C(=C=CS)CO.S: 68 ± 1, +27 ± 1
C[C@H]1[C@H](S)C[C@H]1Cl → CC1=CCC1Cl.S: 74 ± 1, +22 ± 1
C[C@H]1[C@H](S)C[C@H]1Cl → C[C@H]1C=C[C@H]1Cl.S: 76 ± 1, +26 ± 1